Computed reactant, transition state and product (electronic energies, gas phase; machine-learned potential, ±2 kJ/mol)

CC(=O)N(C)C#CF → Cc1oc(F)[c-][n+]1C (ring closure (ring of 5))

14
reactant, positions in Å
C -1.42 -1.07 -0.95
C 0.04 -0.74 -0.84
O 0.88 -1.23 -1.56
N 0.39 0.17 0.15
C -0.58 0.87 0.98
C 1.69 0.56 0.23
C 2.82 0.93 0.33
F 4.04 1.32 0.43
H -1.77 -1.60 -0.06
H -2.03 -0.17 -1.05
H -1.55 -1.70 -1.82
H -0.07 1.22 1.87
H -1.38 0.20 1.28
H -1.00 1.73 0.46

14
transition state, 57 kJ/mol above the reactant
C -1.07 -1.04 -1.00
C 0.25 -0.47 -0.59
O 1.31 -0.88 -1.07
N 0.30 0.50 0.36
C -0.87 1.05 1.03
C 1.59 0.91 0.68
C 2.50 0.32 0.04
F 3.72 0.09 -0.29
H -1.32 -1.88 -0.36
H -1.88 -0.31 -0.94
H -0.99 -1.40 -2.02
H -0.52 1.78 1.75
H -1.43 0.27 1.55
H -1.53 1.54 0.32

14
product, -17 kJ/mol relative to the reactant
C -0.99 -1.09 -1.04
C 0.20 -0.39 -0.50
O 1.41 -0.70 -0.90
N 0.28 0.55 0.42
C -0.88 1.12 1.09
C 1.62 0.95 0.71
C 2.24 0.12 -0.15
F 3.51 -0.07 -0.44
H -1.23 -1.97 -0.43
H -1.85 -0.43 -1.04
H -0.79 -1.41 -2.05
H -0.50 1.85 1.80
H -1.43 0.35 1.62
H -1.53 1.61 0.37

Changing bonds at start, saddle and product (Å; atoms numbered as listed): O3–C7 3.47, 2.02, 1.39